[1,3] hydrogen shift: 9 computed examples (gas phase, electronic energies; closed-shell steps only)

(reaction energy, barrier; kJ/mol)
O=C(/C=C\O)C(O)O>>OC=C=C(O)C(O)O  156 ± 1  338 ± 1
CC(C=N)CN=N>>CC(C=N)/C=N\N  -30 ± 2  289 ± 2
[BH3-]OC(=[NH2+])CC(=C)C>>[BH3-]OC(=[NH2+])C=C(C)C  -10 ± 2  338 ± 2
CC(O)=C=NCCN>>CC(=O)/C=N\CCN  -74 ± 2  235 ± 2
CS[SiH2]CC(=O)CC(=N)O>>CS[SiH2]C/C(O)=C/C(=N)O  2 ± 3  275 ± 3
C=C1CONC(=C)N1>>C=C1CON=C(C)N1  -72 ± 2  202 ± 2
C/N=N/C(=C\O)CCO>>C=NN/C(=C\O)CCO  34 ± 3  304 ± 3
C=C(F)C(=S)NON>>C=C(F)/C(S)=N\ON  19 ± 2  160 ± 2
CC(Br)C(F)=S>>C/C(Br)=C(/F)S  37 ± 2  266 ± 2